Computed reactions and their energies (gas phase, no zero-point energy; reactants and products apart; machine-learned potential, ±0.6 kcal/mol)

reaction, reaction energy (kcal/mol)
BC=C=CC=C.CC1(N)CC=N1>>B/C=C1\C=CCN2[C@H]1C[C@]2(C)N  -48
N#CCCN.c1ccoc1>>NCCC1=N[C@H]2C=C[C@@H]1O2  15
N#CCCN.c1ccoc1>>NCC=C=NC1CC=CO1  22
N#CCCN.c1ccoc1>>N#C[C@H](CN)[C@@H]1C=CCO1  -2
N#CCCN.c1ccoc1>>NCCC1=N[C@H]2OC=C[C@@H]12  17
C#N.N#CCS>>N#CCSC=N  -12
C#N.N#CCS>>C=C=N/C=N\S  22
COCC#N.CP(C)C>>COC=C=N[PH](C)(C)C  40
COCC#N.CP(C)C>>COCC(=N)CP(C)C  -11
COCC#N.CP(C)C>>C.COC(C#N)P(C)C  -3
COCC#N.CP(C)C>>CCP(C)C.N#CCO  -8